Computed reactions, easiest found (gas phase, electronic energies; reactants and products apart; closed-shell steps only)

reaction, barrier, reaction energy (kcal/mol)
CS[C@H]1CC[C@@H]1OC(C)=O>>CC(=O)O.CSC1C=CC1,56.8 ± 0.7,21.9 ± 0.7
CS[C@H]1CC[C@@H]1OC(C)=O>>CSC(CCC=O)C(C)=O,76.7 ± 0.7,-1.1 ± 0.7
CS[C@H]1CC[C@@H]1OC(C)=O>>C=C(SC)C(C)OC(C)=O,91.2 ± 2.1,-2.2 ± 0.7
CO[C@]12C[C@H]1C(=O)O2>>COC(=O)CC=C=O,11.6 ± 0.3,-30.5 ± 0.3
CO[C@]12C[C@H]1C(=O)O2>>COC1=CC1.O=C=O,38.3 ± 0.3,6.3 ± 0.3
CO[C@]12C[C@H]1C(=O)O2>>C=CC(=O)OC.[C-]#[O+],52.1 ± 0.3,-30.0 ± 0.3
C=CN(C)C.C[C@H]1SS[C@@H]1N>>C[C@@H](SS[C@H](C)C=N)N(C)C,25.1 ± 0.8,-20.2 ± 0.8
C=CN(C)C.C[C@H]1SS[C@@H]1N>>C[C@H]1SC[C@@H](N(C)C)S[C@@H]1N,48.2 ± 2.2,-25.2 ± 0.8
C=CONC.CC(=O)CO>>C=C(CO)OC(C)ONC,35.6 ± 0.7,-5.9 ± 0.7
C=CONC.CC(=O)CO>>CNOC(C)OCC(C)=O,40.2 ± 0.7,-21.8 ± 0.7
C=CONC.CC(=O)CO>>CN[C@](C)(CO)O[C@H]1CO1,46.4 ± 2.1,-30.6 ± 0.7
C=CONC.CC(=O)CO>>CNOCCO/C(C)=C/O,48.2 ± 0.7,3.6 ± 0.7
C=CONC.CC(=O)CO>>CNOCCOCC(C)=O,64.6 ± 0.7,-9.6 ± 0.7